Calculated reaction energies (gas phase, electronic energies; reactants and products apart; closed-shell steps only; machine-learned potential)

Start: CNN[C@@H](C)[C@H](C)OC
  C=N.CO[C@@H](C)[C@H](C)N   ΔE -18 ± 3 kJ/mol
  C.CN/N=C/C(C)OC   ΔE 41 ± 3 kJ/mol
  C.C/C=N\NC.CC=O   ΔE 53 ± 3 kJ/mol

---

Start: C=CC(=N)C#N
  N#CC1=CCN1   ΔE 81 ± 2 kJ/mol
  C=C=C(N)C#N   ΔE 75 ± 2 kJ/mol
  [NH-]C1=CC[N+]#C1   ΔE 288 ± 9 kJ/mol
  N=C1[C]NC=C1   ΔE 152 ± 2 kJ/mol
  N=C1C=CC1=N   ΔE 88 ± 2 kJ/mol
  C=C.N#CC#N   ΔE 87 ± 2 kJ/mol

---

Start: C[C@@H]1C[C@@H](O)NC[C@H]1Br
  C[C@H](CC=O)[C@H](Br)CN   ΔE 43 ± 3 kJ/mol
  C[C@@H]1[CH-][C@@H](O)[NH2+]C[C@H]1Br   ΔE 279 ± 3 kJ/mol
  CC(C)C(Br)CNC=O   ΔE -22 ± 3 kJ/mol
  CC(C)C(Br)C/N=C\O   ΔE 43 ± 3 kJ/mol

---

Start: CNC(C)CS.O=C=C1O[SiH2]1
  CNC(C)CS/C(O)=C1/O[SiH2]1   ΔE -101 ± 3 kJ/mol
  CN[C@@H](C)CS[C@@]1(C=O)O[SiH2]1   ΔE -164 ± 3 kJ/mol

---

Start: CC1(C=O)C=N1
  CC(C#N)C=O   ΔE -155 ± 2 kJ/mol
  [C-]#[N+]C(C)C=O   ΔE -63 ± 2 kJ/mol
  CC(=C=O)C=N   ΔE -104 ± 2 kJ/mol
  [C-]#[N+]/C(C)=C\O   ΔE -59 ± 2 kJ/mol
  C#[N+]/C(C)=C/[O-]   ΔE 23 ± 2 kJ/mol
  Cc1cocn1   ΔE -179 ± 2 kJ/mol
  CC1=CN1C=O   ΔE 114 ± 2 kJ/mol

---

Start: C/N=C(\F)CC(C)(Cl)/C=C\S
  C/N=C(\F)C/C(C)=C\C=S.Cl   ΔE 40 ± 3 kJ/mol
  C/N=C(\F)C/C(C)=C/C=S.Cl   ΔE 42 ± 3 kJ/mol
  CN1[C@@H](C=S)[C@@](C)(Cl)C[C@@H]1F   ΔE -34 ± 3 kJ/mol